Substituent effects on [R]C1C=CCC1 with furan (addition), computed (electronic energies, gas phase; relative to separate molecules; lowest routes found; machine-learned potential)

R = fluoro: FC1C=CCC1.c1ccoc1 → F[C@H]1CC=C[C@@H]1[C@H]1C=COC1

barrier, reaction energy (kJ/mol)
dimethylphosphino: 188 ± 4, -27 ± 4
fluoro: 191 ± 3, -26 ± 3
H: 194 ± 2, -27 ± 2
carboxymethyl: 192 ± 3, -28 ± 2
methyl: 191 ± 2, -28 ± 2